Loss of methylamine, calculated barrier and reaction energy (gas phase, electronic energies; products apart; closed-shell steps only; ±0.7 kcal/mol)

(barrier, reaction energy; kcal/mol)
- CCC(O)(NC)C(C)(C)OC → CCC(=O)C(C)(C)OC.CN: 35.5, +8.2
- C/C(S)=C/CCN → C=CC(C)=S.CN: 63.1, +20.3
- C=C([C@@H](Br)CCC)[C@@H](C)NC → C=CC(=C)C(Br)CCC.CN: 74.2, +17.8
- CCC(CN)(CN)N(C)C → CC/C(=C/N)N(C)C.CN: 94.9, +13.1